Calculated reactions, lowest barriers found (gas phase, no zero-point energy; reactants and products apart; closed-shell steps only; from a machine-learned potential)

C=C/C(=N\C)C1=C[SiH2]1
* C=N/C(=C\C)C1=C[SiH2]1, activation energy 35.3 ± 0.6 kcal/mol, reaction energy -3.5 ± 0.6 kcal/mol
* C=C/C(NC)=C1C=[SiH]\1, activation energy 52.4 ± 0.6 kcal/mol, reaction energy +17.9 ± 0.6 kcal/mol

C=C(Cl)C(O)Br
* Br.C=C(Cl)C=O, activation energy 30.7 ± 0.4 kcal/mol, reaction energy +10.9 ± 0.5 kcal/mol
* O/C=C(/Cl)CBr, activation energy 42.5 ± 2.0 kcal/mol, reaction energy +0.7 ± 0.4 kcal/mol
* O[C@@H]1C[C@@]1(Cl)Br, activation energy 49.3 ± 0.4 kcal/mol, reaction energy +15.9 ± 0.4 kcal/mol
* C[C@@]1(Cl)O[C@@H]1Br, activation energy 71.8 ± 0.5 kcal/mol, reaction energy +11.5 ± 0.4 kcal/mol
* C#CC(O)Br.Cl, activation energy 73.3 ± 0.5 kcal/mol, reaction energy +34.6 ± 0.4 kcal/mol
* C=C=C(O)Br.Cl, activation energy 82.3 ± 0.4 kcal/mol, reaction energy +35.3 ± 0.4 kcal/mol
* C=C(Cl)C(=O)Br.[H][H], activation energy 91.6 ± 0.4 kcal/mol, reaction energy +20.9 ± 0.4 kcal/mol

N#Cc1ccc(CBr)cc1.NN
* N=C(NN)c1ccc(CBr)cc1, activation energy 54.4 ± 0.8 kcal/mol, reaction energy -17.1 ± 0.8 kcal/mol
* N#CC1=CC=C(CBr)C(NN)C1, activation energy 62.0 ± 0.9 kcal/mol, reaction energy +10.4 ± 0.8 kcal/mol
* N#CC1=C[C@@H](NN)[C@H](CBr)C=C1, activation energy 62.0 ± 0.8 kcal/mol, reaction energy +14.2 ± 0.8 kcal/mol

C=[N+](C)[O-].FC(F)CBr
* CN(CBr)OCC(F)F, activation energy 39.5 ± 0.7 kcal/mol, reaction energy -15.0 ± 0.6 kcal/mol
* C=C(F)F.CN(O)CBr, activation energy 58.3 ± 0.6 kcal/mol, reaction energy +4.0 ± 0.6 kcal/mol